Computed reactions, easiest found (gas phase, no zero-point energy; reactants and products apart; closed-shell steps only; from a machine-learned potential)

Reactions of C=C(S)C1=NC1.CC1COP1C

| product | barrier (kJ/mol) | reaction energy (kJ/mol) | kind |
|---|---|---|---|
| CP1OCC1CC/C(S)=C1/CN1 | 248 ± 4 | -68 ± 4 | addition |

Reactions of CC#C[C@@H]1SOCC[C@@H]1C

| product | barrier (kJ/mol) | reaction energy (kJ/mol) | kind |
|---|---|---|---|
| CC=C=CSOC/C=C/C | 271 ± 3 | 92 ± 3 |  |
| C=CCCOSC=C=CC | 278 ± 3 | 100 ± 3 |  |
| C=C[C@H](C)[C@H](C#CC)SO | 318 ± 3 | 53 ± 3 |  |
| CC1[C-]2C3C(C)C1CO[S+]23 | 321 ± 3 | 92 ± 3 |  |

Reactions of FC#C[C@@H]1C[C@@]12C=N2

| product | barrier (kJ/mol) | reaction energy (kJ/mol) | kind |
|---|---|---|---|
| FC1=C=CCC2=CN12 | 110 ± 2 | 33 ± 2 | [3,3] sigmatropic shift |

Reactions of [CH2+]/C=C(/C)CC(N)=O

| product | barrier (kJ/mol) | reaction energy (kJ/mol) | kind |
|---|---|---|---|
| C=CC1(C)CC(=O)[NH2+]1 | 49 ± 2 | -2 ± 2 | ring closure (ring of 4) |
| C=CC1COC(=[NH2+])C1 | 94 ± 2 | -105 ± 2 |  |
| [CH2+]/C=C(/C)CC(=N)O | 214 ± 2 | 59 ± 2 | [1,3] hydrogen shift |

Reactions of S[C@@]12C[C@@H]1[C@H]2Cl

| product | barrier (kJ/mol) | reaction energy (kJ/mol) | kind |
|---|---|---|---|
| C=C(S)/C=C/Cl | 176 ± 2 | -102 ± 2 |  |
| C=C/C(S)=C\Cl | 196 ± 2 | -101 ± 2 |  |

Reactions of CCCCCNO

| product | barrier (kJ/mol) | reaction energy (kJ/mol) | kind |
|---|---|---|---|
| CCCCC=N.O | 258 ± 2 | -109 ± 2 | loss of water |

Reactions of C#C/C(F)=C(/S)C(=C)C

| product | barrier (kJ/mol) | reaction energy (kJ/mol) | kind |
|---|---|---|---|
| CC1=C(S)C(F)=C=CC1 | 137 ± 3 | 21 ± 3 | ring closure (ring of 6) |
| C=C=C(F)C(=S)C(=C)C | 235 ± 3 | -5 ± 3 | [1,5] hydrogen shift |

Reactions of C=CC(C)(N)OOCC

| product | barrier (kJ/mol) | reaction energy (kJ/mol) | kind |
|---|---|---|---|
| C=CC(C)=N.CC[OH+][O-] | 192 ± 3 | 246 ± 3 |  |
| C=CC(C)=N.CCOO | 209 ± 3 | 67 ± 3 |  |
| C=C=C(C)N.CCOO | 255 ± 3 | 145 ± 3 |  |
| C=C.C=CC(C)(N)OO | 287 ± 3 | 90 ± 3 | loss of ethylene |
| C.C=CC(=N)OOCC | 429 ± 3 | 42 ± 3 | loss of methane |